Calculated barriers (gas phase, no zero-point energy; ±0.9 kcal/mol)

Cc1ccc(CC(N=[N+]=[N-:2])=[O:1])cc1 → Cc1ccc(Cc2nn[n:2][o:1]2)cc1 (ring closure (ring of 5)): formed O1–N2; barrier 18.1 kcal/mol

Cc1ccc([CH2:1][C:2](=O)[N:3]=[N+:4]=[N-])cc1 → Cc1ccc([CH2:1][N:3]=[C:2]=O)cc1.N#[N:4] (loss of nitrogen): broken C1–C2, N3–N4; formed C1–N3; barrier 26.9 kcal/mol

Cc1ccc([CH2:1][C:2](=O)[N:3]=[N+]=[N-:4])cc1 → Cc1ccc([CH:1]=[C:2]=O)cc1.[N+](=[N-:3])=[NH:4] (fragmentation): broken C1–H5, C2–N3; formed N4–H5; barrier 59.0 kcal/mol

Cc1ccc(CC(=[O:1])[N:2]=[N+:3]=[N-])[cH:4]c1 → Cc1ccc(CC([OH:1])=[N-:2])[c:4]([N+:3]#N)c1 (rearrangement): broken N2–N3, C4–H5; formed O1–H5, N3–C4; barrier 95.2 kcal/mol